Calculated reactions, lowest barriers found (gas phase, no zero-point energy; reactants and products apart; closed-shell steps only)

Reactions of C[C@]12C=CS[C@H]1C2

| product | barrier (kJ/mol) | reaction energy (kJ/mol) | kind |
|---|---|---|---|
| CC1=C[CH-][S+]=CC1 | 78 ± 2 | 72 ± 2 | ring opening |
| C=C/C(C)=C\C=S | 202 ± 2 | 23 ± 2 |  |
| C[C@]12C[C@@H]3S[C@H]1[C@@H]32 | 366 ± 9 | 134 ± 2 |  |

Reactions of C=CC1(C(=O)SC)COCS1

| product | barrier (kJ/mol) | reaction energy (kJ/mol) | kind |
|---|---|---|---|
| C/C=C(\COC=S)C(=O)SC | 172 ± 3 | -12 ± 3 |  |
| C=C/C(COC=S)=C(/O)SC | 230 ± 3 | 67 ± 3 |  |
| C=C/C([S+]=C)=C(/[O-])SC.C=O | 246 ± 3 | 206 ± 3 | retro-[3+2] cycloaddition |
| CSC(=O)C/C=C1\COCS1 | 358 ± 3 | -19 ± 3 | [1,3] shift of a group |
| O=C1SCCCC12COCS2 | 429 ± 3 | -79 ± 3 |  |

Reactions of C=C(Cl)C(O)(CCC)/N=N/C

| product | barrier (kJ/mol) | reaction energy (kJ/mol) | kind |
|---|---|---|---|
| C=C(Cl)C(=O)CCC.CN=N | 189 ± 3 | 65 ± 3 |  |
| CCC/C(O)=C(\Cl)CC.N#N | 200 ± 9 | -219 ± 3 | loss of nitrogen |
| C=CCl.CCCC(=O)/N=N/C | 377 ± 3 | 68 ± 3 |  |

Reactions of CC1=C=CCCON1N

| product | barrier (kJ/mol) | reaction energy (kJ/mol) | kind |
|---|---|---|---|
| CC1=[C-]C2CCON1[NH2+]2 | 125 ± 3 | 119 ± 3 | ring closure (ring of 5) |
| CC(/C=C\CC=O)N=N | 249 ± 3 | -221 ± 3 |  |

Reactions of C=C1COC(C)=N1

| product | barrier (kJ/mol) | reaction energy (kJ/mol) | kind |
|---|---|---|---|
| CC(=O)N=C1CC1 | 229 ± 2 | 112 ± 2 | [1,5] shift of a group |
| C=C1COC(=C)N1 | 323 ± 2 | 62 ± 2 | [1,3] hydrogen shift |
| Cc1coc(C)n1 | 339 ± 2 | -54 ± 2 | [1,3] hydrogen shift |
| C=C=NC(=C)CO | 352 ± 2 | 152 ± 2 |  |
| C=C(C=O)/N=C/C | 397 ± 9 | 66 ± 2 |  |
| C=C(C[O-])[N+]#CC | 399 ± 2 | 375 ± 2 | ring opening |
| C=C1N=C(C)CO1 | 402 ± 2 | 22 ± 2 | [1,5] hydrogen shift |

Reactions of C=NC1(S)CC1

| product | barrier (kJ/mol) | reaction energy (kJ/mol) | kind |
|---|---|---|---|
| C=[NH+]C1([S-])CC1 | 163 ± 2 | 119 ± 2 | [1,3] hydrogen shift |
| SC1=NCCC1 | 187 ± 2 | -130 ± 2 | [1,3] shift of a group |
| C=C.CN=C=S | 222 ± 2 | -17 ± 2 | loss of ethylene |
| C=NC(=S)CC | 238 ± 2 | -60 ± 2 |  |

Reactions of C[C@H]1S[C@@H](F)[C@@H]1O

| product | barrier (kJ/mol) | reaction energy (kJ/mol) | kind |
|---|---|---|---|
| C/C=C/O.FC=S | 239 ± 9 | 104 ± 2 | retro-[2+2] cycloaddition |
| CC1SC=C1O.F | 256 ± 2 | 62 ± 2 | loss of hydrogen fluoride |
| CC=S.O/C=C\F | 273 ± 2 | 122 ± 2 | retro-[2+2] cycloaddition |
| CC1=CC(F)S1.O | 343 ± 2 | 71 ± 2 | loss of water |
| CCSC(F)C=O | 351 ± 2 | 4 ± 2 |  |

Reactions of C#N.FC(F)(F)c1ccc(C2CS2)cc1

| product | barrier (kJ/mol) | reaction energy (kJ/mol) | kind |
|---|---|---|---|
| FC(F)(F)[C@@]12C=C[C@@]([C@H]3CS3)(C=C1)N=C2 | 188 ± 4 | 92 ± 5 | [4+2] cycloaddition |
| N=C[C@]1(C(F)(F)F)C=C=C([C@H]2CS2)C=C1 | 431 ± 5 | 288 ± 4 | addition |

Reactions of C=C/C=C/OC.FC(F)(F)OC1CS1

| product | barrier (kJ/mol) | reaction energy (kJ/mol) | kind |
|---|---|---|---|
| C/C=C\[C@H](OC)[C@@]1(OC(F)(F)F)CS1 | 214 ± 4 | -74 ± 4 | addition |
| C=CC[C@H](OC)[C@]1(OC(F)(F)F)CS1 | 299 ± 4 | -70 ± 4 | addition |

Reactions of ClCC1CS1.FB(F)F

| product | barrier (kJ/mol) | reaction energy (kJ/mol) | kind |
|---|---|---|---|
| FB(F)SCC(F)CCl | 181 ± 3 | 41 ± 3 |  |
| F[B-](F)(F)C1[SH+]C1CCl | 210 ± 3 | 94 ± 3 | addition |

Reactions of CC(=O)CC1CS1.c1cc[nH]c1

| product | barrier (kJ/mol) | reaction energy (kJ/mol) | kind |
|---|---|---|---|
| C[C@]1(C[C@H]2CS2)O[C@@H]2C=C[C@H]1N2 | 139 ± 4 | 71 ± 4 | [4+2] cycloaddition |
| CC(=O)CC(S)Cc1cc[nH]c1 | 217 ± 4 | -96 ± 4 |  |
| CC(=O)C[C@]1([C@H]2C=CCN2)CS1 | 265 ± 4 | 4 ± 4 | addition |

Reactions of O=CO.[SiH3]C1CS1

| product | barrier (kJ/mol) | reaction energy (kJ/mol) | kind |
|---|---|---|---|
| OCO[SiH2]C1CS1 | 148 ± 2 | -122 ± 2 | addition |
| C=O.O[SiH2]C1CS1 | 188 ± 2 | -66 ± 2 |  |
| O=CO[SiH2]C1CS1.[H][H] | 194 ± 2 | -77 ± 2 |  |
| O=COCC([SiH3])S | 238 ± 2 | -45 ± 2 |  |